Calculated relative energies of isomers, kJ/mol (gas phase, no zero-point energy; best shapes found; from a machine-learned potential, ±3 kJ/mol)

| isomer | energy |
|---|---|
| CCCCOC(=O)NC | 0 |
| CCCCNC(=O)OC | 3 |
| CCCCOC(=N)OC | 101 |
| COC(=N)CCCCO | 106 |